Computed reactions and their energies (gas phase, electronic energies; products apart; ±3 kJ/mol)

**COC(F)(C#CO)C(C)=O**

| product | reaction energy (kJ/mol) |
|---|---|
| CC(=O)C(F)=C=C=O.CO | -9 |
| C=O.CC(=O)C(F)=C=CO | 26 |
| COC(=C=C=O)C(C)=O.F | -71 |
| COC1(C)OC(O)=C=C1F | 13 |
| CC(=O)C1(F)C=C(O)CO1 | -205 |
| COC(F)(C=C=O)C(C)=O | -145 |